Computed reactions, easiest found (electronic energies, gas phase; reactants and products apart; from a machine-learned potential, ±0.8 kcal/mol)

product, reaction energy, barrier (kcal/mol)

Reactions of CC(=O)/C=C\OC(F)(F)F.c1ccncc1
CC(=O)[C@@H]1[C@H](OC(F)(F)F)[C@H]2C=C[C@@H]1N=C2	-3.4	34.3  ([4+2] cycloaddition)

Reactions of CC(=O)/C=C/CO.c1cc[nH]c1
CC1=C[C@@H](CO)[C@@H]2NC=C[C@@H]2O1	-1.8	25.6  ([4+2] cycloaddition)
C/C(O)=C/C(CO)n1cccc1	-11.9	26.6  (addition)
CC(=O)[C@@H](/C=C\O)[C@H]1CC=CN1	-3.3	38.0  (addition)
C=C(/C=C/CO)OC1CC=CN1	13.9	48.0  (addition)
CC(=O)[C@@H](CCO)[C@H]1C=CN=C1	-6.7	49.4  (addition)
CC(=O)/C=C/COC1CC=CN1	4.3	53.1  (addition)
CC(=O)/C=C(/CO)C1C=CCN1	0.0	53.8  (addition)
CC(=C=CCO)OC1CC=CN1	29.1	60.8  (addition)
C.O=C(/C=C/CO)n1cccc1	-8.2	82.2

Reactions of C#CCC(=O)C=C.c1cc[nH]c1
C#C/C=C(\C=C)OC1C=CNC1	12.4	38.4  (addition)
C#CCC(O)(C=C)n1cccc1	-9.2	48.9  (addition)
C=CC(=O)CC(=C)C1C=CN=C1	-20.3	50.5  (addition)
C#CCC(=C=C)OC1C=CNC1	33.3	61.4  (addition)
C#CC/C(=C/C)Oc1cc[nH]c1	-3.2	65.0  (addition)